Calculated reaction energies (gas phase, electronic energies; reactants and products apart; closed-shell steps only)

CS[C@:1]1([F:2])[C@H](F)[NH:3]1 → CS[C:1]1=[N:3]C1F.[FH:2] (loss of hydrogen fluoride): broken C1-F2, N3-H4; formed F2-H4; ΔE = 8.5 ± 0.5 kcal/mol

CS[C@@:1]1([F:2])[NH:3][C@H:4]1F → CS[C:1](=[NH:3])[CH:4](F)[F:2] (rearrangement): broken C1-F2, N3-C4; formed F2-C4; ΔE = -24.7 ± 0.5 kcal/mol

C[S:1][C@:2]1(F)[C@H](F)[NH:3]1 → C[SH:1].FC1[C:2](F)=[N:3]1 (loss of methanethiol): broken S1-C2, N3-H4; formed S1-H4; ΔE = 30.0 ± 0.5 kcal/mol

CS[C@@]1(F)[NH:1][C@H:2]1[F:3] → CSC1(F)[N:1]=[CH:2]1.[FH:3] (loss of hydrogen fluoride): broken N1-H4, C2-F3; formed F3-H4; ΔE = 17.8 ± 0.5 kcal/mol

ClCC=C=[C:2]=[S:1].P[C:4]#CC=[CH2:3] → P[C:4]1=C=C[CH2:3][S:1][C:2]1=C=CCCl ([4+2] cycloaddition): formed S1-C3, C2-C4; ΔE = -20.7 ± 0.8 kcal/mol

ClCC=[C:2]=C=[S:1].PC#C[CH:4]=[CH2:3] → PC#C[CH:4]1[S:1][C]/[C:2](=C/CCl)[CH2:3]1 ([3+2] cycloaddition): formed S1-C4, C2-C3; ΔE = -15.7 ± 0.8 kcal/mol

PC#C[CH:4]=[CH2:3].S=[C:1]=[C:2]=CCCl → PC#C[CH:4]1[C:1](=S)/[C:2](=C/CCl)[CH2:3]1 ([2+2] cycloaddition): formed C1-C4, C2-C3; ΔE = -36.5 ± 0.8 kcal/mol

CCC(C)[NH:1][C:2](Cl)(Cl)[Br:3] → CCC(C)[N:1]=[C:2](Cl)Cl.[BrH:3] (loss of hydrogen bromide): broken N1-H4, C2-Br3; formed Br3-H4; ΔE = 4.3 ± 0.7 kcal/mol

CCC(C)[NH:1][C:2](Cl)(Br)[Cl:3] → CCC(C)/[N:1]=[C:2](\Cl)Br.[ClH:3] (loss of hydrogen chloride): broken N1-H4, C2-Cl3; formed Cl3-H4; ΔE = 3.9 ± 0.6 kcal/mol

CCC(C)[NH:1][C:2](Cl)(Br)[Cl:3] → CCC(C)/[N:1]=[C:2](/Cl)Br.[ClH:3] (loss of hydrogen chloride): broken N1-H4, C2-Cl3; formed Cl3-H4; ΔE = 2.3 ± 0.6 kcal/mol

C[CH2:1][CH:2](C)[NH:3]C(Cl)(Cl)Br → C/[CH:1]=[CH:2]/C.ClC(Cl)(Br)[NH2:3] (fragmentation): broken C1-H4, C2-N3; formed N3-H4; ΔE = 18.1 ± 0.6 kcal/mol

C[CH2:1][CH:2](C)[NH:3]C(Cl)(Cl)Br → C/[CH:1]=[CH:2]\C.ClC(Cl)(Br)[NH2:3] (fragmentation): broken C1-H4, C2-N3; formed N3-H4; ΔE = 19.1 ± 0.6 kcal/mol

C(/N=N\[CH3:1])=[O:2] → C(=N/N=[CH2:1])/[OH:2] ([1,5] hydrogen shift): broken C1-H3; formed O2-H3; ΔE = -17.1 ± 0.3 kcal/mol

O=[CH:4]/[N:3]=[N:2]\[CH3:1] → [CH4:1].[N:2]#[N:3].[O+]#[C-:4] (fragmentation): broken C1-N2, N3-C4, C4-H5; formed C1-H5; ΔE = -65.7 ± 0.4 kcal/mol

O=[CH:3]/[N:2]=N\[CH3:1] → O=[CH2:3].[N+](=[CH2:1])=[N-:2] (loss of formaldehyde): broken C1-H4, N2-C3; formed C3-H4; ΔE = 16.0 ± 0.4 kcal/mol

C/[N:1]=N\C=[O:2] → C[N:1]1N=C[O:2]1 (ring closure (ring of 4)): formed N1-O2; ΔE = 29.4 ± 0.3 kcal/mol

O=[CH:2]/N=N\[CH3:1] → O=[C:2]=NN=[CH2:1].[H:3][H:4] (loss of hydrogen): broken C1-H3, C2-H4; formed H3-H4; ΔE = 9.1 ± 0.3 kcal/mol

O=C/N=[N:2]\[CH3:1] → [O-]/C=N\[NH+:2]=[CH2:1] ([1,2] hydrogen shift): broken C1-H3; formed N2-H3; ΔE = -10.8 ± 0.4 kcal/mol

CC[C@@:1]12OCC[C@@H:4]1[NH:3][CH2:2]2 → CC[C:1](OCC[CH:4]=[NH:3])=[CH2:2] (rearrangement): broken C1-C4, C2-N3; ΔE = 3.5 ± 0.6 kcal/mol

CC[C@]12C[NH:1][C@H:2]1[CH2:3]CO2 → CCC1(C[NH2:1])OC[CH:3]=[CH:2]1 (rearrangement): broken N1-C2, C3-H4; formed N1-H4; ΔE = -4.6 ± 0.6 kcal/mol

C[CH2:1][C@:2]12CN[C@H]1CC[O:3]2 → C/[CH:1]=[C:2]1/CNC1CC[OH:3] (rearrangement): broken C1-H4, C2-O3; formed O3-H4; ΔE = 16.4 ± 0.6 kcal/mol

CC[C@:1]12[C@H](CC[O:3]1)N[CH2:2]2 → CC[C:1]1=[CH:2]NC1CC[OH:3] (rearrangement): broken C1-O3, C2-H4; formed O3-H4; ΔE = 16.6 ± 0.6 kcal/mol

CC[C@@H](C)CS[C@@H:1]([SH:2])[Br:3] → CCC(C)CS[CH:1]=[S:2].[BrH:3] (loss of hydrogen bromide): broken C1-Br3, S2-H4; formed Br3-H4; ΔE = 9.9 ± 0.7 kcal/mol

CC[C@@H](C)C[S:1][C@H:2](Br)[SH:3] → Br[CH:2]=[S:3].CCC(C)C[SH:1] (fragmentation): broken S1-C2, S3-H4; formed S1-H4; ΔE = 20.5 ± 0.6 kcal/mol

CC[C@@H](C)[CH2:1][S:2][C@@H:3](S)Br → CCC(C)[CH:1]=[S:2].S[CH2:3]Br (fragmentation): broken C1-H4, S2-C3; formed C3-H4; ΔE = 19.8 ± 0.6 kcal/mol